Easiest reactions found, calculated (gas phase, electronic energies; products apart; ±0.6 kcal/mol)

{"reactant": "CON(CO)C1=NC1", "reactions_kcal_mol": [{"product": "C=O.CO/N=C1\\CN1", "barrier": 31.7, "reaction_energy": 18.6, "type": "loss of formaldehyde"}, {"product": "C=O.OC/N=C1\\CN1", "barrier": 41.0, "reaction_energy": -17.5, "type": "loss of formaldehyde"}, {"product": "C=O.OC/N=C1/CN1", "barrier": 42.3, "reaction_energy": -17.2, "type": "loss of formaldehyde"}, {"product": "C=O.CONC1=NC1", "barrier": 56.4, "reaction_energy": 21.4, "type": "loss of formaldehyde"}]}